Computed reactions, easiest found (gas phase, no zero-point energy; reactants and products apart; closed-shell steps only; machine-learned potential)

C=C/C(=C\N)CCC

| product | barrier (eV) | reaction energy (eV) |
|---|---|---|
| C/C=C(\C=N)CCC | 1.39 ± 0.02 | -0.10 ± 0.02 |
| C/C=C(/C=N)CCC | 2.87 ± 0.03 | -0.16 ± 0.02 |
| C=CC.CC=C=CN | 3.02 ± 0.02 | 1.77 ± 0.02 |
| C=C[C@@]1(CN)C[C@@H]1C | 3.34 ± 0.09 | 0.61 ± 0.02 |
| CC1CCC/C1=C/N | 4.18 ± 0.02 | -0.57 ± 0.02 |

CC1=CCC(C)NB1O

| product | barrier (eV) | reaction energy (eV) |
|---|---|---|
| CC1=[B-](O)[NH2+]C(C)C=C1 | 2.68 ± 0.03 | 1.83 ± 0.03 |
| C.CC1=CC=CNB1O | 3.71 ± 0.09 | 0.07 ± 0.03 |
| C=CC/C=C(/C)B(N)O | 3.73 ± 0.03 | 0.75 ± 0.03 |
| C=CC(C)B(O)/N=C\C | 4.26 ± 0.03 | 1.32 ± 0.03 |
| C/C=N/B(O)/C(C)=C\C | 4.65 ± 0.03 | 1.16 ± 0.03 |
| C/C=N\B(O)/C(C)=C\C | 4.90 ± 0.03 | 1.21 ± 0.03 |
| C[C@@]12CC[C@@H](C1)NB2O | 4.90 ± 0.09 | 0.04 ± 0.03 |

S[C@@H]1CO[C@H]1CBr

| product | barrier (eV) | reaction energy (eV) |
|---|---|---|
| BrCC1OC[CH-][SH+]1 | 2.45 ± 0.09 | 1.72 ± 0.02 |
| SC[C@@H]1O[C@H]1CBr | 2.81 ± 0.02 | 0.06 ± 0.02 |
| C=CS.O=CCBr | 2.85 ± 0.02 | 0.36 ± 0.02 |
| OCC(S)/C=C/Br | 2.92 ± 0.02 | -0.27 ± 0.02 |
| C=O.S/C=C/CBr | 3.00 ± 0.02 | 0.50 ± 0.02 |
| COC(C=S)CBr | 3.19 ± 0.02 | 0.11 ± 0.02 |
| S[C-]1C[OH+]C1CBr | 3.68 ± 0.02 | 3.40 ± 0.02 |

BrC1(Br)OCS1.N=CC(=N)C=S

| product | barrier (eV) | reaction energy (eV) |
|---|---|---|
| N=C/C(=C\[S-])[NH2+]C1OC(Br)(Br)S1 | 1.25 ± 0.09 | -0.27 ± 0.04 |
| N=CC(=N)C1SCOC(Br)(Br)S1 | 1.69 ± 0.09 | -1.71 ± 0.04 |

CCOC#CCBO

| product | barrier (eV) | reaction energy (eV) |
|---|---|---|
| B=O.C=C=COCC | 1.46 ± 0.03 | 0.40 ± 0.02 |
| C=C.O=C=CCBO | 1.66 ± 0.02 | -0.34 ± 0.02 |
| CCOC1=CCB1O | 2.71 ± 0.03 | -1.04 ± 0.02 |

BC(=C)SC.C#CC1[SH+][BH-]1C

| product | barrier (eV) | reaction energy (eV) |
|---|---|---|
| C=C(B/C=C/C1[SH+][BH-]1C)SC | -0.07 ± 0.03 | -2.26 ± 0.03 |
| CBC(S)=C=C[BH2-]/C(C)=[S+]\C | 0.62 ± 0.03 | -0.86 ± 0.03 |

CC[C@@H](C)[C@@H](C)SC

| product | barrier (eV) | reaction energy (eV) |
|---|---|---|
| C=CC(C)CC.CS | 3.07 ± 0.03 | 1.01 ± 0.02 |

C=C(P)C1=CC1.CON[SiH2]C

| product | barrier (eV) | reaction energy (eV) |
|---|---|---|
| CON[SiH](C)CC(P)=C1CC1 | 1.44 ± 0.03 | -1.95 ± 0.03 |
| C=C(P)C1([SiH](C)NOC)CC1 | 1.57 ± 0.03 | -2.35 ± 0.03 |
| CON[Si@@H](C)[C@](C)(P)C1=CC1 | 1.86 ± 0.03 | -1.33 ± 0.03 |
| CON[Si@@H](C)[C@H]1C/C1=C(\C)P | 1.99 ± 0.03 | -2.14 ± 0.03 |
| COC/C(P)=C1\CC1N[SiH2]C | 2.63 ± 0.10 | -2.85 ± 0.03 |